Isomers, calculated energies in eV (gas phase, no zero-point energy; best shapes found; from a machine-learned potential, ±0.016 eV)

isomer,energy
O=C1CN2COC12,0.00
C=NOC(=C)C=O,0.22
C=C1ON2COC12,1.66

isomer,energy
O=CC(F)=S,0.00
O=C1SC1F,0.21
O=C=C(F)S,0.68
[O-]C(F)=C=[SH+],1.30
[OH+]=C=C(F)[S-],2.14